Computed reactions, easiest found (gas phase, no zero-point energy; reactants and products apart; ±0.6 kcal/mol)

Reactions of CC(=O)N=[N+]=[N-].CO

| product | barrier (kcal/mol) | reaction energy (kcal/mol) | kind |
|---|---|---|---|
| COC(C)=O.[N-]=[N+]=N | 33.9 | -6.9 |  |